Computed reactant, transition state and product (gas phase, electronic energies; from a machine-learned potential, ±0.6 kcal/mol)

CC=C=C1CCCC=C1Cl → C/C=C/C1=C(Cl)C=CCC1 ([1,5] hydrogen shift)

Reactant (Å):
C -2.644 -2.376 -1.176
C -1.288 -1.839 -1.534
C -0.607 -1.007 -0.790
C 0.055 -0.156 -0.038
C -0.113 1.343 -0.171
C 1.224 2.051 0.004
C 1.819 1.737 1.370
C 1.780 0.266 1.674
C 0.991 -0.582 1.005
Cl 1.041 -2.276 1.379
H -3.370 -2.138 -1.955
H -2.610 -3.461 -1.082
H -2.993 -1.958 -0.235
H -0.844 -2.181 -2.464
H -0.565 1.572 -1.135
H -0.803 1.685 0.607
H 1.911 1.716 -0.777
H 1.097 3.128 -0.112
H 2.851 2.086 1.425
H 1.272 2.279 2.148
H 2.417 -0.119 2.458

Transition state (Å), 64.9 kcal/mol above it:
C -2.721 -0.809 1.041
C -1.831 -1.153 -0.110
C -0.626 -0.646 -0.304
C 0.545 -0.599 -1.075
C 0.813 0.783 -1.604
C 1.040 1.745 -0.383
C 1.233 0.939 0.869
C 2.016 -0.252 0.733
C 1.641 -1.102 -0.279
Cl 1.955 -2.797 -0.173
H -3.680 -0.428 0.688
H -2.928 -1.693 1.647
H -2.261 -0.056 1.678
H -2.194 -1.879 -0.829
H 1.700 0.772 -2.232
H -0.031 1.129 -2.198
H 1.953 2.303 -0.591
H 0.228 2.461 -0.262
H 1.272 1.476 1.808
H -0.123 0.199 0.632
H 2.619 -0.624 1.550

Product (Å), at -10.9 kcal/mol:
C -3.057 -2.056 -0.506
C -1.627 -1.652 -0.358
C -1.234 -0.413 -0.041
C 0.140 0.073 0.091
C 0.408 1.469 -0.440
C 1.490 2.207 0.335
C 2.694 1.332 0.517
C 2.539 0.007 0.638
C 1.206 -0.589 0.584
Cl 1.117 -2.199 1.230
H -3.250 -2.437 -1.510
H -3.305 -2.856 0.191
H -3.726 -1.216 -0.321
H -0.881 -2.418 -0.527
H 0.707 1.378 -1.490
H -0.521 2.041 -0.428
H 1.754 3.129 -0.181
H 1.110 2.494 1.322
H 3.676 1.776 0.605
H -2.000 0.348 0.080
H 3.376 -0.650 0.816

Changing bonds at start, saddle and product (Å; atoms numbered as listed): C7–H20 1.09, 1.56, 4.82; C3–H20 4.79, 1.36, 1.09


CP(C)/C=C(/N)[O-] → CP(C)C#C[O-].N (loss of ammonia)

Reactant (Å):
C 0.397 0.236 0.576
C 0.598 -0.044 1.938
O 0.447 -1.122 2.545
P -0.131 -0.987 -0.569
C 0.559 -0.280 -2.136
C -1.901 -0.540 -0.948
H 0.471 1.273 0.252
H 0.317 0.783 -2.227
H 1.644 -0.388 -2.133
H 0.158 -0.806 -3.006
H -2.507 -0.765 -0.071
H -1.997 0.527 -1.172
H -2.281 -1.121 -1.794
N 1.008 1.079 2.743
H 1.480 0.720 3.560
H 1.607 1.711 2.231

Transition state (Å), 53.8 kcal/mol above it:
C 0.332 -0.237 0.696
C 0.902 -0.729 1.782
O 1.379 -1.309 2.673
P -0.210 -1.325 -0.605
C 0.533 -0.489 -2.071
C -1.936 -0.720 -0.853
H 0.274 0.868 0.768
H 0.339 0.585 -2.047
H 1.611 -0.648 -2.067
H 0.122 -0.912 -2.991
H -2.550 -1.039 -0.013
H -1.962 0.369 -0.911
H -2.350 -1.144 -1.771
N 0.943 2.031 2.165
H 0.555 2.551 2.958
H 1.885 2.426 2.077

Product (Å), at +12.5 kcal/mol:
C 0.524 -0.827 1.007
C 1.085 -1.076 2.113
O 1.620 -1.188 3.190
P -0.112 -1.561 -0.426
C 0.675 -0.558 -1.772
C -1.784 -0.774 -0.568
H 0.346 1.377 0.898
H 0.554 0.511 -1.580
H 1.738 -0.793 -1.814
H 0.223 -0.810 -2.735
H -2.429 -1.164 0.219
H -1.711 0.311 -0.461
H -2.229 -1.018 -1.536
N 0.272 2.395 0.797
H -0.126 2.722 1.669
H 1.226 2.731 0.788

Changing bonds at start, saddle and product (Å; atoms numbered as listed): C1–H7 1.09, 1.11, 2.21; C2–N14 1.44, 2.79, 3.80; H7–N14 2.56, 1.94, 1.03